Substituent effects on [R]CC(OC)OC (loss of methanol), computed (gas phase, no zero-point energy; products apart; closed-shell steps only; lowest routes found; ±0.6 kcal/mol)

R = dimethylamino: COC(CN(C)C)OC → CO.CO/C=C/N(C)C

| R | barrier (kcal/mol) | reaction energy (kcal/mol) |
|---|---|---|
| dimethylphosphino | 61 | 17 |
| trifluoromethyl | 64 | 20 |
| methylthio | 64 | 19 |
| mercapto | 65 | 22 |
| H | 67 | 22 |
| chloromethyl | 68 | 20 |
| dimethylamino | 69 | 20 |
| isopropyl | 69 | 20 |
| 2-oxopropyl | 69 | 21 |
| trifluoromethoxy | 71 | 24 |